Lowest calculated barriers found (gas phase, no zero-point energy; products apart)

CN(Br)C1=NCC1
1. C=NC(=C)N(C)Br; ΔE +17 ± 2 kJ/mol, Ea = 165 ± 2 kJ/mol  (ring opening)
2. C/N=C1\CCN1Br; ΔE -13 ± 2 kJ/mol, Ea = 169 ± 9 kJ/mol  ([1,3] shift of a group)
3. C/N=C1/CCN1Br; ΔE -8 ± 2 kJ/mol, Ea = 170 ± 9 kJ/mol  ([1,3] shift of a group)
4. C=N/C(CBr)=N\C; ΔE -96 ± 2 kJ/mol, Ea = 249 ± 9 kJ/mol


C/N=N/CC(=O)O
1. C=NNC.O=C=O; ΔE -25 ± 2 kJ/mol, Ea = 94 ± 2 kJ/mol  (loss of carbon dioxide)
2. C=NN(C)C(=O)O; ΔE -29 ± 2 kJ/mol, Ea = 241 ± 2 kJ/mol  ([1,3] shift of a group)
3. CN/N=C/C(=O)O; ΔE -14 ± 2 kJ/mol, Ea = 243 ± 2 kJ/mol  ([1,3] hydrogen shift)
4. C=NNCC(=O)O; ΔE -3 ± 2 kJ/mol, Ea = 277 ± 2 kJ/mol  ([1,3] hydrogen shift)
5. C/N=N/C=C(O)O; ΔE +55 ± 2 kJ/mol, Ea = 295 ± 2 kJ/mol  ([1,3] hydrogen shift)
6. CN/N=C\C(=O)O; ΔE -27 ± 2 kJ/mol, Ea = 299 ± 2 kJ/mol
7. O=CO.[CH]/N=N/C; ΔE +220 ± 2 kJ/mol, Ea = 317 ± 2 kJ/mol  (loss of formic acid)